Computed reactant, transition state and product (electronic energies, gas phase; ±0.6 kcal/mol)

CC(F)COC#N → C=C(C)F.N=C=O (loss of isocyanic acid)

Start (Å)
C 1.162 -0.038 1.292
C 0.538 -0.143 -0.079
F 1.411 0.387 -1.018
C -0.750 0.633 -0.160
O -1.403 0.463 -1.446
C -1.839 -0.734 -1.650
N -2.237 -1.808 -1.843
H 1.295 1.005 1.575
H 2.135 -0.521 1.283
H 0.537 -0.531 2.034
H 0.367 -1.185 -0.356
H -0.558 1.698 -0.095
H -1.438 0.321 0.626

Saddle point (Å), 40.3 kcal/mol above the start
C 1.052 -0.415 1.196
C 0.474 0.164 -0.076
F 1.459 0.477 -0.983
C -0.574 1.092 -0.047
O -2.139 0.307 -1.226
C -1.697 -0.810 -1.375
N -0.989 -1.773 -1.330
H 1.692 0.315 1.686
H 1.635 -1.301 0.963
H 0.244 -0.697 1.869
H -0.101 -0.839 -0.581
H -0.573 1.938 -0.715
H -1.261 1.092 0.783

Product (Å), -15.2 kcal/mol from the start
C 1.038 -0.204 1.652
C 0.596 0.471 0.409
F 1.366 0.114 -0.659
C -0.402 1.318 0.215
O -2.909 -0.800 -1.695
C -1.791 -1.069 -1.890
N -0.684 -1.466 -2.180
H 2.067 0.070 1.882
H 0.999 -1.285 1.527
H 0.399 0.083 2.481
H 0.164 -1.023 -1.866
H -0.600 1.733 -0.761
H -1.022 1.605 1.048

Bond lengths, start to saddle to product (Å; atoms in order): C2–H11 1.09, 1.26, 2.76; C4–O5 1.45, 2.11, 3.80; N7–H11 3.06, 1.49, 1.01


NC(=O)C1C=CC=CC=C1 → NC(=O)[C@@H]1[C@H]2C=CC=C[C@H]21 (ring closure (ring of 3))

Start (Å)
C 0.077 1.073 -0.718
C -0.847 1.781 -0.043
C -1.567 1.298 1.114
C -1.941 0.007 1.324
C -1.681 -1.095 0.426
C -0.585 -1.209 -0.346
C 0.556 -0.247 -0.179
C 1.792 -0.719 -0.915
N 2.916 -0.812 -0.161
O 1.773 -0.991 -2.100
H 0.488 1.429 -1.653
H -1.103 2.772 -0.397
H -1.953 2.044 1.798
H -2.600 -0.188 2.161
H -2.443 -1.861 0.361
H -0.496 -1.984 -1.095
H 0.753 -0.128 0.892
H 3.773 -1.078 -0.611
H 2.927 -0.542 0.803

Saddle point (Å), 8.2 kcal/mol above the start
C -0.073 0.850 -0.752
C -0.872 1.720 -0.002
C -1.575 1.326 1.123
C -1.960 -0.010 1.342
C -1.662 -1.025 0.448
C -0.594 -0.966 -0.453
C 0.656 -0.260 -0.093
C 1.869 -0.723 -0.843
N 2.997 -0.830 -0.097
O 1.838 -0.980 -2.031
H 0.211 1.071 -1.771
H -1.009 2.726 -0.376
H -2.052 2.086 1.726
H -2.711 -0.195 2.099
H -2.333 -1.872 0.379
H -0.549 -1.595 -1.331
H 0.790 -0.120 0.978
H 3.850 -1.093 -0.555
H 3.017 -0.563 0.868

Product (Å), 0.7 kcal/mol from the start
C -0.205 0.690 -0.749
C -0.891 1.713 0.045
C -1.729 1.384 1.047
C -2.121 0.007 1.279
C -1.659 -0.992 0.501
C -0.615 -0.763 -0.503
C 0.737 -0.264 -0.047
C 1.899 -0.726 -0.845
N 3.051 -0.894 -0.143
O 1.827 -0.946 -2.041
H 0.103 0.939 -1.754
H -0.722 2.751 -0.208
H -2.201 2.162 1.631
H -2.874 -0.198 2.026
H -2.069 -1.988 0.589
H -0.564 -1.428 -1.353
H 0.867 -0.120 1.017
H 3.879 -1.147 -0.650
H 3.124 -0.631 0.819

Bond lengths, start to saddle to product (Å; atoms in order): C1–C6 2.40, 1.91, 1.53